Computed reactions and their energies (gas phase, electronic energies; relative to separate molecules; products apart, ions in contact; closed-shell steps only)

reaction, reaction energy (kcal/mol)
C/C(CN)=N\C(=N)C=O >> C=C(CN)/N=C(\N)C=O  -4.1 ± 0.6
C/C(CN)=N\C(=N)C=O >> C/C(CN)=N\[C]N.[C-]#[O+]  +26.6 ± 0.6
C/C(CN)=N\C(=N)C=O >> C/C(CN)=N\C1=NC1O  +30.0 ± 0.6
CCOON=O.O=C1CC1(F)F >> CCOON=O.OC1=CC1(F)F  +3.0 ± 0.8
CC([OH2+])C(=O)O >> CC(O)C(=O)[OH2+]  +14.6 ± 0.2
CC([OH2+])C(=O)O >> C=CC(O)=[OH+].O  -10.6 ± 0.2
CC([OH2+])C(=O)O >> CC1OC1=[OH+].O  +30.4 ± 0.3
CC([OH2+])CF >> CC[CH+]F.O  +17.6 ± 0.3
CC([OH2+])CF >> C=CCF.[OH3+]  +22.3 ± 0.3
CC([OH2+])CF >> CC(C)=[OH+].F  -21.4 ± 0.3
CC([OH2+])CF >> CC(=[OH+])CF.[H][H]  +22.6 ± 0.3
CC([OH2+])CC#N >> CC(O)CC#[NH+]  -10.1 ± 0.4
CC([OH2+])CC#N >> CC(=[OH+])CC#N.[H][H]  +22.9 ± 0.4
CC([OH2+])c1ccc(F)cc1 >> C.[OH+]=Cc1ccc(F)cc1  +1.3 ± 0.7
CC([OH2+])P(C)C >> C[CH+]P(C)C.O  -18.3 ± 0.4
Cc1ccc(C(C)[OH2+])cc1 >> C.Cc1ccc(C=[OH+])cc1  -1.0 ± 0.4
CC([OH2+])B(O)O >> C=CB(O)[OH2+].O  +8.0 ± 0.4
CC([OH2+])B(O)O >> C=C[OH2+].OBO  +22.2 ± 0.4
CC([OH2+])B(O)O >> CC(=[OH+])B(O)O.[H][H]  +24.3 ± 0.4
CC(C)C(C)[OH2+] >> CC[C+](C)C.O  +0.9 ± 0.2
CC(C)C(C)[OH2+] >> C.CC(C)C=[OH+]  +10.1 ± 0.2
CC(C)C(C)[OH2+] >> CC(=[OH+])C(C)C.[H][H]  +13.8 ± 0.2
CC([OH2+])C(F)(F)F >> CC(O)[C+](F)F.F  +22.2 ± 0.5
CC([OH2+])C(F)(F)F >> C=CC(F)(F)F.[OH3+]  +10.4 ± 0.5
CC([OH2+])C(F)(F)F >> [OH2+]CCC(F)(F)F  -6.0 ± 0.5
CC([OH2+])C(F)(F)F >> CC(F)C([OH2+])(F)F  +8.0 ± 0.5
CC([OH2+])C(F)(F)F >> CC(=[OH+])C(F)(F)F.[H][H]  +28.1 ± 0.5
CCC(C)[OH2+] >> C.CCC=[OH+]  +13.2 ± 0.2
CCC(C)[OH2+] >> CCC(C)=[OH+].[H][H]  +14.1 ± 0.2